Calculated start, saddle point and product (gas phase, electronic energies; ±0.03 eV)

CP(C)CCCOC(F)(F)F → C=CCP(C)C.OC(F)(F)F

23
reactant, positions in Å
C -1.202 -0.633 0.402
C -0.164 -1.645 0.877
C 1.266 -1.198 0.695
P -1.099 -0.193 -1.394
C -0.064 1.325 -1.336
C -2.739 0.616 -1.551
O 1.426 0.036 1.426
C 2.673 0.509 1.472
F 2.655 1.686 2.073
F 3.211 0.670 0.254
F 3.506 -0.292 2.149
H -2.195 -1.068 0.543
H -1.160 0.276 1.008
H -0.279 -2.578 0.322
H -0.327 -1.871 1.931
H 1.961 -1.939 1.090
H 1.497 -1.017 -0.354
H 0.982 1.080 -1.164
H -0.131 1.825 -2.302
H -0.396 2.012 -0.556
H -2.906 1.351 -0.760
H -3.526 -0.135 -1.511
H -2.802 1.119 -2.514

23
transition state, 2.75 eV above the reactant
C -1.105 -0.284 0.046
C 0.103 -1.057 0.513
C 1.393 -0.555 0.362
P -1.434 -0.528 -1.762
C -0.148 0.596 -2.443
C -2.886 0.581 -1.911
O 1.453 0.299 2.334
C 2.381 -0.039 3.161
F 1.976 -0.073 4.446
F 3.460 0.776 3.124
F 2.890 -1.296 2.914
H -1.987 -0.625 0.589
H -0.978 0.779 0.263
H 0.010 -2.131 0.622
H 0.451 -0.642 1.630
H 2.253 -1.182 0.549
H 1.577 0.452 0.022
H 0.842 0.150 -2.348
H -0.335 0.740 -3.507
H -0.155 1.571 -1.950
H -2.704 1.558 -1.458
H -3.750 0.122 -1.432
H -3.123 0.720 -2.965

23
product, 0.39 eV relative to the reactant
C -0.732 -0.112 -0.266
C 0.490 -0.899 0.071
C 1.702 -0.370 0.269
P -1.285 -0.449 -2.006
C -0.039 0.562 -2.895
C -2.702 0.718 -2.051
O 0.461 -0.202 3.207
C 1.529 -0.513 3.943
F 1.241 -0.330 5.219
F 2.595 0.241 3.643
F 1.911 -1.786 3.778
H -1.561 -0.403 0.383
H -0.554 0.960 -0.135
H 0.372 -1.975 0.125
H 0.682 -0.341 2.271
H 2.558 -0.992 0.488
H 1.864 0.700 0.211
H 0.948 0.118 -2.768
H -0.271 0.568 -3.960
H -0.015 1.591 -2.529
H -2.423 1.708 -1.687
H -3.516 0.329 -1.439
H -3.066 0.807 -3.073

Changing bonds at start, saddle and product (Å; atoms numbered as listed): C2–H15 1.09, 1.24, 2.28; C3–O7 1.44, 2.15, 3.19; O7–H15 2.64, 1.55, 0.97